Easiest reactions found, calculated (gas phase, electronic energies; reactants and products apart)

reaction, barrier, reaction energy (kJ/mol)
C=C(N)N(C)O.OC1=C(F)C1O>>CN(O)[C@](C)(N)OC1=C(F)[C@@H]1O  25 ± 4  -92 ± 4
C=C(N)N(C)O.OC1=C(F)C1O>>CN(O)[C@H](N)C[C@]1(F)C(=O)[C@@H]1O  171 ± 4  -173 ± 4
C/C(Br)=C1\NP1.C=C(C#N)CS>>C[C@](Br)(C[C@H](C#N)CS)C1=NP1  99 ± 4  -136 ± 4
C/C(Br)=C1\NP1.C=C(C#N)CS>>C[C@@](Br)(C1=NP1)[C@@](C)(C#N)CS  105 ± 4  -125 ± 4
C/C(Br)=C1\NP1.C=C(C#N)CS>>C=C(CS)C(=N)C(C)(Br)C1=NP1  108 ± 4  -56 ± 4
C/C(Br)=C1\NP1.C=C(C#N)CS>>C=C(CS)C(=N)C1(C(=C)Br)NP1  155 ± 4  -62 ± 4
CCCC1(OC)CCS1>>CC/C=C(/CCS)OC  197 ± 3  23 ± 3
CCCC1(OC)CCS1>>C=C.CCCC(=S)OC  262 ± 3  54 ± 3
CCCC1(OC)CCS1>>C=CC(S)(CCC)OC  274 ± 9  28 ± 3
CCCC1(OC)CCS1>>CCC1(OC)CCSC1  327 ± 3  -50 ± 3
CC1OC(=O)C(=O)[SiH2]N1O>>C[C@H]1N[Si@H](O)C(=O)C(=O)O1  169 ± 3  -361 ± 3
CC1OC(=O)C(=O)[SiH2]N1O>>CC(=O)N(O)[SiH2]C(=O)C=O  251 ± 3  -36 ± 3
CC1OC(=O)C(=O)[SiH2]N1O>>CC(OC=O)N(O)[SiH]=C=O  266 ± 3  47 ± 3
C[BH2-][OH+]CC(F)(F)F>>CBOCC(F)(F)F.[H][H]  93 ± 2  -85 ± 2
C[BH2-][OH+]CC(F)(F)F>>CBO.CC(F)(F)F  271 ± 3  -204 ± 2
C[BH2-][OH+]CC(F)(F)F>>BO.CCC(F)(F)F  340 ± 3  -151 ± 2
C[BH2-][OH+]CC(F)(F)F>>C[BH2-][OH+]C=C(F)F.F  347 ± 2  150 ± 2
O=C=C(S)C#CN=O>>O=C1SC1=C=C=NO  143 ± 3  -28 ± 2
C#C/C(O)=N\O.NC1=COC1O>>C#C/C(O)=N\O[C@]1(N)CO[C@H]1O  153 ± 4  -134 ± 4
O=CC1=[PH]2N=C12>>N#CC(=P)C=O  16 ± 2  -195 ± 2
O=CC1=[PH]2N=C12>>N#CC1=[PH]2OC12  42 ± 2  -198 ± 2
O=CC1=[PH]2N=C12>>O=CC#CN=P  84 ± 2  -46 ± 2
O=CC1=[PH]2N=C12>>C1=C=NPOC=1  93 ± 2  -31 ± 2